Partners for CP(C)C=C=O: lowest computed barriers found (electronic energies, gas phase; relative to the pair in contact; products in contact; ±0.6 kcal/mol)

ammonium: C[PH](C)=CC#[O+].N, barrier 3.4 kcal/mol, ΔE -4.5 kcal/mol
methaniminium: C=N.CP(C)CC#[O+], barrier 6.5 kcal/mol, ΔE 2.9 kcal/mol
cyanomethanide: C=C=N.CP(C)C#C[O-], barrier 9.1 kcal/mol, ΔE 4.3 kcal/mol
methoxymethyl cation: C=O.C[O+]=C=CP(C)C, barrier 15.6 kcal/mol, ΔE 4.8 kcal/mol
acetylium: C=P(C)=CC#[O+].CC=O, barrier 21.5 kcal/mol, ΔE -7.7 kcal/mol
bromide: CP(C)C#CO.[Br-], barrier 34.3 kcal/mol, ΔE 17.4 kcal/mol